Computed reactions and their energies (gas phase, no zero-point energy; reactants and products apart; from a machine-learned potential, ±0.6 kcal/mol)

# C=C(S)S.C=CSC(=N)O
1. C=CSC(N)(O)CC(=S)S; ΔE -19.2 kcal/mol
2. N=C(O)SCCCC(=S)S; ΔE -34.9 kcal/mol
3. CC(CC(=S)S)SC(=N)O; ΔE -32.9 kcal/mol

# CC/C(C)=C/C(C)F
1. C=C(/C=C/C)CC.F; ΔE 11.1 kcal/mol
2. C=C/C=C(\C)CC.F; ΔE 11.7 kcal/mol
3. C/C=C(C)\C=C\C.F; ΔE 9.7 kcal/mol
4. CC=C=C(C)CC.F; ΔE 24.1 kcal/mol
5. C.C=C(/C=C/F)CC; ΔE 21.3 kcal/mol
6. C.C=C(/C=C\F)CC; ΔE 21.9 kcal/mol